Computed reactions and their energies (electronic energies, gas phase; reactants and products apart; closed-shell steps only; machine-learned potential)

# CC1=C(C=S)C1.Fc1nccn1Br

| product | reaction energy (kcal/mol) | kind |
|---|---|---|
| C[C@@]12C[C@]1(C=S)[C@]1(F)N=C[C@H]2N1Br | -36.0 ± 0.9 | [4+2] cycloaddition |
| C[C@@]1([C@@H]2C=[N+](Br)C(F)=N2)C/C1=C\[S-] | 20.9 ± 2.2 | addition |
| CC1=C[C@@]1(C=S)[C@H]1CN(Br)C(F)=N1 | -16.3 ± 0.9 | addition |
| CC1=C(C=S)[C@@H]1[C@@]1(F)N=CCN1Br | -13.3 ± 0.9 | addition |


# CC(F)N(N)O.S=C(S)C1N=N1

| product | reaction energy (kcal/mol) | kind |
|---|---|---|
| CC(F)N(N)OC(S)(S)C1N=N1 | -1.2 ± 0.8 | addition |


# CC#CCC(C)PC

| product | reaction energy (kcal/mol) | kind |
|---|---|---|
| C=C=CC.C=CPC | 27.9 ± 0.6 |  |
| C/C=P\C.CC#CC | 21.6 ± 0.6 |  |
| C.CC#CC/C=P\C | 21.2 ± 0.6 | loss of methane |


# C=CC1(F)C=C(O)N1OC

| product | reaction energy (kcal/mol) | kind |
|---|---|---|
| C=C/C(F)=C/C(O)=N/OC | -29.4 ± 0.7 | ring opening |
| C=CC1(F)CC(O)=N1.C=O | -35.4 ± 0.7 | loss of formaldehyde |
| C=CC(F)(C=C=O)NOC | -12.9 ± 0.7 |  |
| C=CC1=CC(=O)N1OC.F | -4.4 ± 0.7 | loss of hydrogen fluoride |
| C=CC1(F)CC(=O)N1OC | -27.7 ± 0.7 | [1,3] hydrogen shift |